Computed reactant, transition state and product (electronic energies, gas phase; machine-learned potential, ±2 kJ/mol)

C[C@H]1N(C)[C@@]1(N)S → CNC(C)C(N)=S

Reactant (Å):
C 2.03 -0.71 -0.14
C 0.56 -0.51 -0.38
N -0.30 -0.25 0.78
C -1.57 -0.96 0.82
C -0.14 0.79 -0.22
N -1.20 1.06 -1.14
S 0.67 2.29 0.39
H 2.20 -1.71 0.26
H 2.40 0.02 0.58
H 2.59 -0.60 -1.06
H 0.12 -1.13 -1.15
H -2.03 -1.07 -0.16
H -2.26 -0.43 1.48
H -1.39 -1.95 1.25
H -0.84 1.27 -2.06
H -1.76 1.84 -0.83
H 1.00 1.79 1.58

Transition state (Å), 105 kJ/mol above it:
C 2.07 -0.59 -0.19
C 0.59 -0.41 -0.38
N -0.26 -0.13 0.80
C -1.48 -0.89 0.99
C -0.12 0.89 -0.34
N -1.21 1.06 -1.23
S 0.62 2.24 0.56
H 2.28 -1.54 0.31
H 2.48 0.23 0.40
H 2.57 -0.59 -1.16
H 0.12 -1.14 -1.03
H -2.02 -0.97 0.04
H -2.10 -0.38 1.71
H -1.24 -1.89 1.36
H -0.92 0.97 -2.19
H -1.63 1.97 -1.09
H 0.33 0.89 1.44

Product (Å), at -103 kJ/mol:
C 1.93 -0.34 0.19
C 0.43 -0.27 -0.03
N -0.25 -0.37 1.25
C -1.69 -0.50 1.12
C 0.06 1.05 -0.72
N -0.39 0.88 -1.97
S 0.24 2.52 -0.02
H 2.19 -1.29 0.64
H 2.24 0.47 0.84
H 2.46 -0.25 -0.76
H 0.12 -1.08 -0.71
H -2.11 0.44 0.77
H -2.13 -0.71 2.09
H -2.00 -1.30 0.42
H -0.52 -0.03 -2.36
H -0.62 1.70 -2.51
H 0.13 -1.16 1.75

Bond lengths, start to saddle to product (Å; atoms in order): N3–C5 1.45, 1.54, 2.44; S7–H17 1.34, 1.64, 4.09; N3–H17 2.56, 1.34, 1.01


CC1(C)N/C(=C\Br)C1(C)F → C=C1/C(=C/Br)NC1(C)C.F (loss of hydrogen fluoride)

Reactant (Å):
C -1.78 -0.25 0.38
C -0.48 -0.61 -0.33
C -0.73 -1.37 -1.61
N 0.50 -1.28 0.57
C 1.28 -0.14 0.69
C 2.25 0.22 1.53
Br 2.78 -0.92 2.92
C 0.55 0.57 -0.43
C 0.11 1.99 -0.22
F 1.25 0.52 -1.62
H -2.34 -1.16 0.59
H -2.40 0.39 -0.24
H -1.59 0.26 1.33
H -1.31 -0.76 -2.31
H 0.20 -1.64 -2.08
H -1.30 -2.27 -1.39
H 0.21 -1.81 1.39
H 2.77 1.16 1.47
H -0.43 2.10 0.72
H -0.53 2.30 -1.04
H 0.99 2.63 -0.20

Transition state (Å), 259 kJ/mol above it:
C -1.87 -0.38 0.39
C -0.52 -0.59 -0.28
C -0.65 -1.15 -1.68
N 0.46 -1.32 0.58
C 1.10 -0.13 0.93
C 1.98 0.21 1.88
Br 2.57 -1.06 3.11
C 0.35 0.65 -0.05
C 0.20 2.01 -0.35
F 1.63 0.55 -1.62
H -2.38 -1.34 0.49
H -2.50 0.28 -0.20
H -1.76 0.05 1.39
H -1.21 -0.46 -2.31
H 0.33 -1.30 -2.11
H -1.20 -2.09 -1.63
H 0.13 -1.93 1.32
H 2.39 1.21 1.98
H 0.67 2.72 0.33
H -0.73 2.32 -0.80
H 1.02 1.68 -1.25

Product (Å), at 47 kJ/mol:
C -2.02 -0.43 0.52
C -0.65 -0.53 -0.13
C -0.70 -1.05 -1.55
N 0.36 -1.25 0.72
C 0.99 -0.05 1.09
C 1.91 0.24 2.01
Br 2.55 -1.11 3.16
C 0.20 0.72 0.11
C 0.19 1.97 -0.36
F 2.12 0.86 -2.52
H -2.48 -1.42 0.56
H -2.67 0.22 -0.06
H -1.94 -0.04 1.53
H -1.29 -0.37 -2.17
H 0.29 -1.13 -1.97
H -1.18 -2.03 -1.57
H 0.06 -1.90 1.44
H 2.31 1.22 2.17
H 0.90 2.71 -0.00
H -0.54 2.28 -1.08
H 1.59 1.03 -1.78

Changing bonds at start, saddle and product (Å; atoms numbered as listed): C8–F10 1.39, 2.03, 3.25; C9–H21 1.09, 1.27, 2.20; F10–H21 2.56, 1.33, 0.93


C/C=C/C(C)C(C)C → C/C=C/CC.C=CC (loss of propene)

Reactant (Å):
C 2.55 0.12 2.42
C 1.28 -0.30 1.74
C 1.04 -0.18 0.44
C -0.22 -0.61 -0.25
C 0.10 -1.75 -1.22
C -0.90 0.57 -0.96
C -2.21 0.16 -1.63
C -1.17 1.72 0.02
H 3.01 -0.72 2.94
H 2.36 0.89 3.16
H 3.26 0.51 1.69
H 0.51 -0.73 2.38
H 1.81 0.25 -0.20
H -0.91 -0.98 0.51
H -0.80 -2.16 -1.68
H 0.62 -2.56 -0.70
H 0.76 -1.39 -2.02
H -0.22 0.93 -1.73
H -2.89 -0.28 -0.89
H -2.06 -0.56 -2.43
H -2.71 1.03 -2.06
H -0.25 2.10 0.46
H -1.81 1.37 0.83
H -1.68 2.54 -0.48

Transition state (Å), 254 kJ/mol above it:
C 1.78 0.63 2.51
C 0.73 0.01 1.62
C 1.10 -0.64 0.42
C 0.13 -1.12 -0.43
C 0.48 -1.73 -1.75
C -0.92 0.70 -0.97
C -2.27 0.09 -1.22
C -0.77 1.64 0.07
H 2.24 -0.11 3.17
H 1.36 1.41 3.14
H 2.58 1.08 1.91
H -0.11 -0.43 2.16
H 2.08 -0.42 0.01
H -0.79 -1.49 0.03
H -0.29 -1.56 -2.50
H 0.61 -2.81 -1.67
H 1.41 -1.31 -2.13
H -0.29 0.82 -1.84
H -2.79 -0.08 -0.27
H -2.22 -0.85 -1.75
H -2.89 0.77 -1.81
H -0.08 2.46 -0.07
H 0.02 0.98 1.03
H -1.65 1.88 0.66

Product (Å), at 95 kJ/mol:
C 1.81 -0.15 2.64
C 0.64 -0.05 1.66
C 0.96 -0.68 0.34
C 0.32 -1.72 -0.19
C 0.65 -2.33 -1.51
C -1.21 1.81 -1.34
C -2.26 0.74 -1.36
C -1.14 2.77 -0.42
H 2.05 -1.19 2.85
H 1.58 0.34 3.58
H 2.71 0.31 2.22
H -0.24 -0.53 2.09
H 1.79 -0.24 -0.21
H -0.52 -2.15 0.36
H -0.19 -2.26 -2.21
H 0.88 -3.39 -1.41
H 1.51 -1.83 -1.97
H -0.47 1.78 -2.13
H -2.95 0.84 -0.53
H -1.80 -0.25 -1.31
H -2.84 0.78 -2.29
H -0.36 3.52 -0.45
H 0.39 1.00 1.51
H -1.86 2.83 0.39

Bond lengths, start to saddle to product (Å; atoms in order): C4–C6 1.54, 2.17, 4.01; C8–H23 1.09, 1.41, 3.03; C2–H23 3.63, 1.34, 1.09